Computed reactions and their energies (electronic energies, gas phase; relative to separate molecules; products apart, ions in contact; closed-shell steps only; ±0.6 kcal/mol)

product, reaction energy (kcal/mol)

CN(C)/C=C/[SiH3].CS
CSC(C[SiH3])N(C)C	-16.4
CN(C)C(C[SiH3])CS	-15.1
C[C@@H]([SiH3])[C@@H](S)N(C)C	-13.4
C[N+](C)(C)/C=C/[SiH3].[SH-]	+34.3

C[C@@H](O)C[C@H](O)CCl
CC(O)CCC=O.Cl	+9.6
C=C(O)CC(C)O.Cl	+13.5
C/C=C/C(O)CCl.O	+15.0
CC(O)C/C=C/Cl.O	+16.8
C=CCC(O)CCl.O	+17.3
CC(O)C/C=C\Cl.O	+15.8
CC(O)/C=C/CCl.O	+16.1
CC(O)CCl.CC=O	+14.1

Br.CC(C)(C)C=C=O
CC(C)(C)CC(=O)Br	-30.1
CC(C)(C)/C=C(/O)Br	-6.9
CC(C)(C)/C=C(\O)Br	-8.9

Cc1ccc(/C=C/N(C)C)cc1.[SiH4]
CC1=CC/C(=C\C([SiH3])N(C)C)C=C1	+8.6
CC1=CC([SiH3])/C(=C/CN(C)C)C=C1	+5.4

O=C=Cc1ccncc1.c1cc[nH]c1
O/C(=C\c1ccncc1)C1C=CN=C1	-1.0
O=C(Cc1ccncc1)n1cccc1	-30.9
O=C(Cc1ccncc1)C1C=C=CN1	+45.1

CS[C@@H](O)[Si@](C)(O)S
CS[Si@](C)(O)[C@@H](O)S	+2.7
CS.C[Si](O)(S)C=O	+22.5
CSC[OH+][Si](C)(O)[S-]	0.0
C[S+](CO)[Si](C)(O)[S-]	-3.2
C.CSC(O)[Si](O)=S	+23.4
C.CS[C@H]1O[Si@@]1(O)S	+16.1
C.CSC(O)[Si](=O)S	+41.6

BCC(=O)CF.ClC1=NCC1Cl
BCC(O)(CF)N1CC(Cl)=C1Cl	-1.3
BC[C@@](O)(CF)[C@]1(Cl)N=C[C@H]1Cl	-9.1

O=CN=C=C1NO1
N=C=O.[C-]#[N+]C=O	-81.2